Calculated reactions (gas phase, no zero-point energy; relative to separate molecules; closed-shell steps only; from a machine-learned potential)

Reactions of C/C=C\NB(O)C(C)(C)N
- CC(C=N)B(O)C(C)(C)N: Ea = 63.8 ± 0.7 kcal/mol  ([1,3] shift of a group)
- C=C(C)B(O)N/C=C\C.N: Ea = 73.9 ± 0.7 kcal/mol  (loss of ammonia)
- C/C=C\NBO.C=C(C)N: Ea = 74.5 ± 0.7 kcal/mol
- C.C/C=C\NB(O)C(C)=N: Ea = 78.1 ± 2.1 kcal/mol  (loss of methane)
- C/C=C\N=BO.CC(C)N: Ea = 86.3 ± 0.7 kcal/mol
- C/C=C\NBO.CC(C)=N: Ea = 106.2 ± 0.7 kcal/mol


Reactions of CN/C=C/S.O=C1NC=C1F
- C/N=C/[C@H](S)[C@]1(O)NC=C1F: Ea = 15.1 ± 0.8 kcal/mol  (addition)
- CN[C@H](CS)[C@]1(F)C=NC1=O: Ea = 23.2 ± 0.8 kcal/mol  (addition)
- CN(/C=C/S)C(=O)N/C=C/F: Ea = 33.2 ± 0.8 kcal/mol